Calculated reactions, lowest barriers found (electronic energies, gas phase; products apart; closed-shell steps only; machine-learned potential)

Reactant: Nc1ccc(C(=O)OO)cc1
Product: N=C1C=CC(C(=O)OO)=CC1
Barrier: 81.2 ± 0.8 kcal/mol
Reaction energy: +30.0 ± 0.8 kcal/mol

Reactant: C=CN(C)C(=C)C(Cl)CC
Product: C=C.C=CN(C)/C(C)=C\Cl
Barrier: 61.4 ± 0.7 kcal/mol
Reaction energy: +28.4 ± 0.7 kcal/mol

Reactant: C=CN(C)C(=C)C(Cl)CC
Product: C=C[NH+](C)C(=C)[C-](Cl)CC
Barrier: 71.6 ± 0.7 kcal/mol
Reaction energy: +57.9 ± 0.7 kcal/mol

Reactant: C=CN(C)C(=C)C(Cl)CC
Product: C#C.CCC(Cl)/C(C)=N/C
Barrier: 73.7 ± 0.7 kcal/mol
Reaction energy: +31.9 ± 0.7 kcal/mol

Reactant: C=CN(C)C(=C)C(Cl)CC
Product: C#CC(Cl)CC.C/C=N\C
Barrier: 74.3 ± 0.7 kcal/mol
Reaction energy: +36.2 ± 0.7 kcal/mol

Reactant: C=CN(C)C(=C)C(Cl)CC
Product: CC[C@@H](Cl)[C@H]1CC=CN1C
Barrier: 114.0 ± 0.7 kcal/mol
Reaction energy: -14.5 ± 0.7 kcal/mol

Reactant: O=C1OOC2=NCC(O2)S1
Product: O=C1ON2CC(OC2=O)S1
Barrier: 4.7 ± 2.1 kcal/mol
Reaction energy: -61.5 ± 0.7 kcal/mol

Reactant: O=C1OOC2=NCC(O2)S1
Product: O=c1ooc(=O)n1CC=S
Barrier: 22.9 ± 0.8 kcal/mol
Reaction energy: -53.2 ± 0.7 kcal/mol